Calculated reactions, lowest barriers found (gas phase, no zero-point energy; relative to the pair in contact; products in contact; ±0.6 kcal/mol)

Reactions of N.[SiH3]c1cccc[nH+]1

| product | reaction energy (kcal/mol) | barrier (kcal/mol) |
|---|---|---|
| [NH3+]C1C=CC=C([SiH3])N1 | 47.0 | 47.8 |
| N[SiH2]c1cccc[nH+]1.[H][H] | 2.6 | 55.3 |